Calculated start, saddle point and product (electronic energies, gas phase; ±0.7 kcal/mol)

C=C1CC2=C1C(C)(N)CN2 → C=C=C1C(=C)NCC1(C)N (ring opening)

Start (Å)
C 1.548 -1.546 -2.027
C 1.356 -0.500 -1.221
C 2.264 0.698 -0.822
C 1.082 1.047 0.068
C 0.320 0.016 -0.317
C -0.885 -0.110 0.571
C -2.217 -0.295 -0.146
N -0.629 -1.151 1.577
C -0.800 1.291 1.272
N 0.610 1.752 1.155
H 0.791 -2.307 -2.145
H 2.467 -1.654 -2.585
H 3.173 0.409 -0.296
H 2.498 1.403 -1.618
H -2.368 0.472 -0.904
H -2.245 -1.270 -0.633
H -3.047 -0.247 0.565
H -0.370 -2.015 1.115
H -1.474 -1.342 2.103
H -1.465 1.990 0.759
H -1.090 1.212 2.319
H 0.749 2.749 1.179

Saddle point (Å), 36 kcal/mol above the start
C 1.651 -1.970 -1.520
C 1.214 -0.785 -1.129
C 2.298 1.087 -0.795
C 1.138 1.039 0.033
C 0.355 -0.010 -0.366
C -0.916 -0.076 0.442
C -2.204 -0.045 -0.374
N -0.830 -1.240 1.334
C -0.743 1.222 1.298
N 0.684 1.618 1.195
H 1.328 -2.872 -1.012
H 2.365 -2.077 -2.323
H 3.274 1.347 -0.398
H 2.138 1.296 -1.839
H -2.226 0.813 -1.045
H -2.287 -0.952 -0.972
H -3.071 0.009 0.286
H -0.665 -2.076 0.785
H -1.715 -1.375 1.812
H -1.377 2.012 0.889
H -1.021 1.038 2.334
H 0.878 2.597 1.335

Product (Å), -11 kcal/mol from the start
C 0.962 -1.759 -2.275
C 0.731 -0.945 -1.278
C 2.618 1.208 -0.183
C 1.380 0.921 0.242
C 0.484 -0.129 -0.286
C -0.812 -0.107 0.513
C -2.051 -0.295 -0.349
N -0.692 -1.105 1.582
C -0.746 1.290 1.146
N 0.680 1.542 1.274
H 1.413 -2.729 -2.110
H 0.718 -1.481 -3.291
H 3.193 2.011 0.255
H 3.066 0.617 -0.966
H -2.098 0.449 -1.144
H -2.045 -1.284 -0.805
H -2.951 -0.205 0.263
H -0.506 -2.013 1.175
H -1.569 -1.178 2.084
H -1.240 2.015 0.489
H -1.235 1.303 2.120
H 0.967 2.475 1.515

Changing bonds at start, saddle and product (Å; atoms numbered as listed): C2-C3 1.55, 2.19, 3.07